Computed reactions, easiest found (gas phase, no zero-point energy; reactants and products apart; machine-learned potential, ±0.8 kcal/mol)

CP1CC(=S)S1.CPSC(C)C

| product | barrier (kcal/mol) | reaction energy (kcal/mol) | kind |
|---|---|---|---|
| CC(C)SP(C)C(=S)CP(C)S | 47.6 | -19.1 |  |
| CC(C)SP(C)C(=S)SP(C)C | 64.6 | -21.4 |  |
| CPSC(C)CC(=S)CP(C)S | 71.5 | -11.7 |  |


C=COCBO.OCC1(Cl)[BH2-][NH2+]1

| product | barrier (kcal/mol) | reaction energy (kcal/mol) | kind |
|---|---|---|---|
| OBC/[O+]=C\C[BH2-][NH2+][C-](Cl)CO | 42.9 | 29.0 |  |
| CC(OCBO)[NH+]1[BH2-]C1(Cl)CO | 44.2 | -19.1 | addition |
| C=COC.OB[NH+]1[BH2-]C1(Cl)CO | 50.5 | -18.1 |  |
| OBCOCC[BH-]1[NH2+]C1(Cl)CO | 88.5 | -30.4 | addition |